Easiest reactions found, calculated (gas phase, electronic energies; products apart; closed-shell steps only; machine-learned potential, ±2 kJ/mol)

From CC(=N)OCC(=O)O
- CC(=[NH2+])O/C=C(\[O-])O: barrier 157 kJ/mol; ΔE = 148 kJ/mol
- C=C1NC(O)(O)CO1: barrier 247 kJ/mol; ΔE = 85 kJ/mol
- CC#N.O=C(O)CO: barrier 259 kJ/mol; ΔE = 37 kJ/mol
- CC(=N)OC=C(O)O: barrier 321 kJ/mol; ΔE = 107 kJ/mol
- COC(C)=N.O=C=O: barrier 335 kJ/mol; ΔE = -24 kJ/mol
- C=C=N.O=C(O)CO: barrier 338 kJ/mol; ΔE = 154 kJ/mol

From O=C(F)c1[nH]cnc1CO
- O/C=c1\nc[nH]\c1=C(\O)F: barrier 225 kJ/mol; ΔE = 155 kJ/mol
- O=C(F)C1=NCN=C1CO: barrier 226 kJ/mol; ΔE = 91 kJ/mol
- OC1(F)OCc2nc[nH]c21: barrier 242 kJ/mol; ΔE = 71 kJ/mol
- F.O=C=c1[nH]cn/c1=C\O: barrier 315 kJ/mol; ΔE = 234 kJ/mol
- O=C(F)[C@@H]1NC=N[C@]12CO2: barrier 322 kJ/mol; ΔE = 150 kJ/mol
- C=O.O=C(F)c1cnc[nH]1: barrier 409 kJ/mol; ΔE = 91 kJ/mol

From N[C@@]1(SO)O[C@H]1CO
- N=C(SO)C(O)CO: barrier 87 kJ/mol; ΔE = -85 kJ/mol
- N=C1OC1CO.OS: barrier 231 kJ/mol; ΔE = 108 kJ/mol

From C=C=CC1(CC)C(=C)CC1=O
- C=C=C.C=C=CC(=C=O)CC: barrier 245 kJ/mol; ΔE = 151 kJ/mol